Calculated reaction energies (gas phase, electronic energies; products apart; closed-shell steps only; machine-learned potential, ±3 kJ/mol)

# N[C@@H]1C(=O)N[C@@H]1CF
  N/C=C\CF.N=C=O   ΔE 26 kJ/mol  (retro-[2+2] cycloaddition)
  N[C@@H]1C(O)=N[C@@H]1CF   ΔE 63 kJ/mol  ([1,3] hydrogen shift)
  O[C@@]12N[C@H](CF)[C@@H]1N2   ΔE 184 kJ/mol
  N/C=C(\O)N/C=C\F   ΔE 91 kJ/mol
  C=C1NC(=O)C1N.F   ΔE 45 kJ/mol  (loss of hydrogen fluoride)
  N=CC(N)CF.[C-]#[O+]   ΔE 49 kJ/mol  (loss of carbon monoxide)
  NC(=C=O)C(N)CF   ΔE 81 kJ/mol
  N[C@H]1[C@@H](CF)N1C=O   ΔE 84 kJ/mol

# COC[C@@H]1NC(=O)[C@H]1OC
  CO/C=C/COC.N=C=O   ΔE 29 kJ/mol  (retro-[2+2] cycloaddition)
  COC[C@@H]1N=C(O)[C@H]1OC   ΔE 65 kJ/mol  ([1,3] hydrogen shift)
  C=O.COCC1C=C(O)N1   ΔE 170 kJ/mol  (loss of formaldehyde)
  COCC(N)C(=C=O)OC   ΔE 102 kJ/mol
  COCC1NC(O)=C1OC   ΔE 133 kJ/mol  ([1,3] hydrogen shift)

# C#C[C@@H]1C(=O)N[C@@H]1C(F)F
  C#C/C=C([O-])\[NH+]=C\C(F)F   ΔE 128 kJ/mol  (ring opening)
  C=C=CC(=O)NC=C(F)F   ΔE 4 kJ/mol
  C#C[C@@H]1C(O)=N[C@@H]1C(F)F   ΔE 67 kJ/mol  ([1,3] hydrogen shift)
  C#C/C=C\C(F)F.N=C=O   ΔE 33 kJ/mol  (retro-[2+2] cycloaddition)
  C#CC1C(=O)N/C1=C/F.F   ΔE 105 kJ/mol  (loss of hydrogen fluoride)

# Cc1ccc([C@@H]2C(=O)N[C@@H]2C#N)cc1
  CC1=CC2N=C=CNC(=O)/C=C\2C=C1   ΔE 210 kJ/mol  ([3,3] sigmatropic shift)

# CC(=O)[C@@H]1NC(=O)[C@H]1CC(=O)O
  CC(=O)[C@@H]1N[C@@]2(O)OC(=O)C[C@@H]12   ΔE 57 kJ/mol
  CC(=O)C=N.O=C=CCC(=O)O   ΔE 163 kJ/mol  (retro-[2+2] cycloaddition)
  CC(=O)[C@@H]1N=C(O)[C@H]1CC(=O)O   ΔE 73 kJ/mol  ([1,3] hydrogen shift)
  CC(=O)C1CCC(=O)OC(=O)N1   ΔE -33 kJ/mol
  CC(=O)C(N)C(=C=O)CC(=O)O   ΔE 77 kJ/mol
  CC=O.O=C(O)CC1C=NC1=O   ΔE 176 kJ/mol  (loss of acetaldehyde)

# CC(C)(C)[C@@H]1C(=O)N[C@@H]1F
  CC(C)(C)/C=C\F.N=C=O   ΔE 72 kJ/mol  (retro-[2+2] cycloaddition)
  CC(C)(C)C1C=NC1=O.F   ΔE 114 kJ/mol  (loss of hydrogen fluoride)
  CC(C)(C)[C@@H]1C(O)=N[C@@H]1F   ΔE 70 kJ/mol  ([1,3] hydrogen shift)
  CC(C)(C)C(=C=O)C(N)F   ΔE 59 kJ/mol
  CC(C)(C)C1=C(O)NC1F   ΔE 130 kJ/mol  ([1,3] hydrogen shift)